Computed activation energies (gas phase, electronic energies; relative to separate molecules; ±0.7 kcal/mol)

reaction, barrier (kcal/mol)
C#N.CC(=O)N/C=C\C#N >> CC(=O)/N=C/C(C#N)C=N  38.9
C#N.CC(=O)N/C=C\C#N >> C=C(N/C=C\C#N)OC=N  44.4
C#N.CC(=O)N/C=C\C#N >> C/C(=N/C=C\C#N)OC=N  49.9
C#N.CC(=O)N/C=C\C#N >> CC(=O)NC1C=C=NC=N1  52.3
C#N.CC(=O)N/C=C\C#N >> C=NC(C#N)/C=N/C(C)=O  57.7
C#N.CC(=O)N/C=C\C#N >> C=NO/C(C)=N\C=C/C#N  78.9